Isomers, calculated energies in kcal/mol (gas phase, no zero-point energy; best shapes found; from a machine-learned potential, ±0.6 kcal/mol)

C[C@@H]1BS[C@H](Br)C1=O < C/C=C1\BSC(Br)O1 < CC1[BH-](/[S+]=C/Br)C1=O
0.0, 12.4, 72.7

CC1=NC(O)=C(C=S)CC1 < CC1=NC(O)C(=C=S)CC1 < CC(=N)CCC(=C=S)C=O < C=C1CCC(=C=S)C(O)N1 < C/C(CCC=C=S)=N/C=O
0.0, 22.1, 25.0, 27.1, 29.4

CC1CCCC(=N)CP1 < C[C@@]12CCC[C@]1(N)CP2 < C=C1CCCC(N)CP1 < CCCC1(C)PCC1=N < CCCC1(N)CP=C1C
0.0, 3.5, 9.6, 12.6, 15.9

C/C(Cl)=C\SC(=O)Cl < CC(Cl)(C=O)C(=S)Cl < C/C(Cl)=C\OC(=S)Cl < C=C(Cl)[C@@H]1O[C@@]1(S)Cl
0.0, 12.4, 19.8, 36.7